Computed activation energies (gas phase, no zero-point energy; closed-shell steps only; from a machine-learned potential)

product, barrier (eV)

# CN(C)COC(=O)CB(O)O
C=C(OCN(C)C)OB(O)O	1.63 ± 0.03  ([1,3] shift of a group)
CN(C)CO.O=C=CB(O)O	2.98 ± 0.03
CN(C)CO/C(O)=C\B(O)O	3.01 ± 0.03  ([1,3] hydrogen shift)
C=NC.COC(=O)CB(O)O	3.69 ± 0.03
CN(CO)CC(=O)CB(O)O	4.08 ± 0.03
CB(O)O.CN1COC(=O)C1	4.50 ± 0.03


# COC(=O)CC(=O)OC
COC(=O)/C=C(\O)OC	2.84 ± 0.02  ([1,3] hydrogen shift)
CO.COC(=O)C=C=O	3.01 ± 0.02  (loss of methanol)
C=C(OC)OC.O=C=O	3.50 ± 0.02  (loss of carbon dioxide)
CCC(=O)OC.O=C=O	4.41 ± 0.02  (loss of carbon dioxide)


# C=CCCC(=O)OC
C=CCOC(=C)OC	2.60 ± 0.01  ([3,3] sigmatropic shift)
COC1(O)CC=CC1	3.05 ± 0.01
C=C.C=CC(=O)OC	3.13 ± 0.01  (loss of ethylene)
C=CC/C=C(/O)OC	3.28 ± 0.01  ([1,3] hydrogen shift)
COC1=CCC(C)O1	3.37 ± 0.01
COC1CCC=CO1	4.52 ± 0.02


# O=C(C[N+](=O)[O-])OCS
C=S.O=C(O)C[N+](=O)[O-]	1.35 ± 0.03
O=C(/C=[N+](/[O-])O)OCS	2.57 ± 0.03  ([1,3] hydrogen shift)
C=[N+]([O-])OC(=O)OCS	2.71 ± 0.03  ([1,3] shift of a group)
O=NOCC(=O)OCS	2.88 ± 0.03  ([1,2] shift of a group)
O=C(CN([O-])O)OC=[SH+]	3.12 ± 0.09  ([1,6] hydrogen shift)
O=C1C[N+](=O)OCO1.[SH-]	3.63 ± 0.09